Computed reactions, easiest found (gas phase, electronic energies; reactants and products apart; ±0.6 kcal/mol)

From OC#CC(F)(Cl)Br
* OC(Br)=C=C(F)Cl, ΔE = -9.7 kcal/mol, barrier 38.8 kcal/mol
* Cl.O=C=C=C(F)Br, ΔE = -10.2 kcal/mol, barrier 41.1 kcal/mol
* OC(Cl)=C=C(F)Br, ΔE = -9.6 kcal/mol, barrier 43.9 kcal/mol
* O[C]/C(Br)=C(/F)Cl, ΔE = 11.5 kcal/mol, barrier 46.4 kcal/mol
* F.O=C=C=C(Cl)Br, ΔE = -11.9 kcal/mol, barrier 53.5 kcal/mol
* OC(F)=C=C(Cl)Br, ΔE = -12.4 kcal/mol, barrier 55.5 kcal/mol

From BC(=C=C(C)C=O)N=C
* C=NC1=C=C(C)C=[O+][BH2-]1, ΔE = 9.1 kcal/mol, barrier 10.6 kcal/mol
* BC1=C2C(C)=COCN12, ΔE = 26.5 kcal/mol, barrier 45.6 kcal/mol
* B/C(C#CC)=N/CC=O, ΔE = 7.1 kcal/mol, barrier 58.9 kcal/mol
* B/C(=N/C)C1=C(C=O)C1, ΔE = 28.4 kcal/mol, barrier 60.6 kcal/mol

From C#CC1(C)CN1.C=C/C=C/CO
* C[C@]1(C2=C[C@@H](CO)C=CC2)CN1, ΔE = -59.3 kcal/mol, barrier 24.4 kcal/mol
* C=C/C=C/COC(=C)C1(C)CN1, ΔE = -30.1 kcal/mol, barrier 52.3 kcal/mol
* C#CC1(C)CN1CC/C=C/CO, ΔE = -15.0 kcal/mol, barrier 79.0 kcal/mol

From C=C=CNN.O=C1C(F)=C1Cl
* C=C(/C=N\N)C1(O)C(F)=C1Cl, ΔE = -32.5 kcal/mol, barrier 33.2 kcal/mol